Reactions found by calculation (gas phase, no zero-point energy; products apart; ±0.6 kcal/mol)

CN=C=[C:2]=CC(C)=[CH2:1] → CN=C=[C:2]1C=C(C)[CH2:1]1 (ring closure (ring of 4)): formed C1–C2; Ea = 38.9 kcal/mol   energy change 0.1 kcal/mol

C=[C:1]([CH3:2])[CH:3]=C=[C:4]=NC → C/N=[CH:4]/C#[CH:3].C=[C:1]=[CH2:2] (fragmentation): broken C1–C3, C2–H5; formed C4–H5; Ea = 70.8 kcal/mol   energy change 39.0 kcal/mol

CN=[C:4]=C=[CH:3][C:2](C)=[CH2:1] → C/N=[CH:4]/C#[CH:3].C[C:2]#[CH:1] (fragmentation): broken C1–H5, C2–C3; formed C4–H5; Ea = 73.0 kcal/mol   energy change 37.6 kcal/mol

C=C(C)[CH:1]=C=C=N[CH3:2] → C=C(C)[CH2:1]C#CN=[CH2:2] ([1,5] hydrogen shift): broken C2–H3; formed C1–H3; Ea = 73.9 kcal/mol   energy change 3.1 kcal/mol